Lowest calculated barriers found (electronic energies, gas phase; reactants and products apart; closed-shell steps only)

COCC(C)(C)C.N

| product | barrier (eV) | reaction energy (eV) | kind |
|---|---|---|---|
| CC(C)(C)CO.CN | 3.46 ± 0.02 | 0.06 ± 0.02 |  |
| CC(C)(C)CN.CO | 3.61 ± 0.02 | 0.12 ± 0.02 |  |

COCC#N.N

| product | barrier (eV) | reaction energy (eV) | kind |
|---|---|---|---|
| CN.N#CCO | 2.31 ± 0.02 | 0.07 ± 0.02 |  |
| COCC(=N)N | 2.33 ± 0.02 | -0.55 ± 0.02 | addition |
| CO.N#CCN | 3.39 ± 0.02 | -0.03 ± 0.02 |  |

COCCC(C)=O.N

| product | barrier (eV) | reaction energy (eV) | kind |
|---|---|---|---|
| COCCC(C)(N)O | 1.52 ± 0.02 | -0.40 ± 0.02 | addition |
| CC(N)=O.CCOC | 3.09 ± 0.02 | -0.41 ± 0.02 |  |
| C.COCCC(N)=O | 3.13 ± 0.02 | -0.57 ± 0.02 |  |
| CC(=O)CCN.CO | 3.54 ± 0.03 | 0.03 ± 0.02 |  |

B.COCCc1ccccc1

| product | barrier (eV) | reaction energy (eV) | kind |
|---|---|---|---|
| B[C@@H]1C=C[C@@H](CCOC)C=C1 | 1.59 ± 0.04 | 0.14 ± 0.03 | addition |
| BC1C=CCC(CCOC)=C1 | 1.65 ± 0.04 | 0.09 ± 0.03 | addition |

B.COCc1ccc(OC)cc1

| product | barrier (eV) | reaction energy (eV) | kind |
|---|---|---|---|
| B[C@@]1(COC)C=C[C@H](OC)C=C1 | 1.36 ± 0.04 | 0.19 ± 0.04 | addition |

B.COCc1ccc(C)cc1

| product | barrier (eV) | reaction energy (eV) | kind |
|---|---|---|---|
| BC1C=C(COC)CC=C1C | 1.51 ± 0.04 | -0.08 ± 0.03 | addition |
| BC1C=C(C)CC=C1COC | 1.57 ± 0.04 | -0.02 ± 0.03 | addition |